[R]c1ccccc1 with hydroxyborane (addition): computed barriers for 6 substituents R (gas phase, electronic energies; relative to separate molecules; lowest routes found; from a machine-learned potential, ±3 kJ/mol)

R = trifluoromethoxy: BO.FC(F)(F)Oc1ccccc1 → OBC1(OC(F)(F)F)C=CCC=C1

barrier, kJ/mol
BO.OB(O)c1ccccc1 → OBC1(B(O)O)C=CCC=C1: 188
BO.Sc1ccccc1 → OBC1(S)C=CCC=C1: 193
BO.N#Cc1ccccc1 → N#CC1(BO)C=CCC=C1: 198
BO.Clc1ccccc1 → OBC1(Cl)C=CCC=C1: 199
BO.Fc1ccccc1 → OBC1(F)C=CCC=C1: 205
BO.FC(F)(F)Oc1ccccc1 → OBC1(OC(F)(F)F)C=CCC=C1: 207